Lowest calculated barriers found (electronic energies, gas phase; relative to separate molecules; products apart, ions in contact; closed-shell steps only; machine-learned potential)

Reactant: CC1CC=N1
Product: C=C/N=C/C
Barrier: 136 ± 1 kJ/mol
Reaction energy: -32 ± 1 kJ/mol

Reactant: CC1CC=N1
Product: C#N.C=CC
Barrier: 221 ± 8 kJ/mol
Reaction energy: 5 ± 1 kJ/mol

Reactant: CC1CC=N1
Product: [C-]#[N+]C(C)C
Barrier: 325 ± 2 kJ/mol
Reaction energy: -40 ± 2 kJ/mol

Reactant: CC1CC=N1
Product: C1CN2CC12
Barrier: 352 ± 2 kJ/mol
Reaction energy: 77 ± 1 kJ/mol

Reactant: CNC(Cl)(Br)CCO
Product: C/[NH+]=C(\Cl)CCO.[Br-]
Barrier: 52 ± 3 kJ/mol
Reaction energy: -7 ± 3 kJ/mol

Reactant: CNC(Cl)(Br)CCO
Product: C/N=C(\Br)CCO.Cl
Barrier: 86 ± 2 kJ/mol
Reaction energy: 15 ± 2 kJ/mol

Reactant: CNC(Cl)(Br)CCO
Product: C=CC(Cl)(Br)NC.O
Barrier: 277 ± 2 kJ/mol
Reaction energy: 53 ± 2 kJ/mol

Reactant: CS[C@H]1C/C(=C\[SiH3])[C@H](C)C1
Product: C=C(C/C(=C/C)C[SiH3])SC
Barrier: 345 ± 9 kJ/mol
Reaction energy: 66 ± 3 kJ/mol

Reactant: O=[O+][O-].OCc1cccs1
Product: OC[C@]12OOO[C@H]1C=CS2
Barrier: 30 ± 3 kJ/mol
Reaction energy: -165 ± 4 kJ/mol

Reactant: O=[O+][O-].OCc1cccs1
Product: O/C=C1/C=CC=[S+]1.[O-]OO
Barrier: 82 ± 9 kJ/mol
Reaction energy: -4 ± 9 kJ/mol

Reactant: O=[O+][O-].OCc1cccs1
Product: OOOOCc1cccs1
Barrier: 126 ± 9 kJ/mol
Reaction energy: 18 ± 4 kJ/mol

Reactant: O=[O+][O-].OCc1cccs1
Product: OCc1cc(OOO)cs1
Barrier: 151 ± 9 kJ/mol
Reaction energy: -176 ± 3 kJ/mol

Reactant: OCB(O)O
Product: O[B-]1([OH2+])CO1
Barrier: 229 ± 1 kJ/mol
Reaction energy: 187 ± 2 kJ/mol

Reactant: OCB(O)O
Product: O.O=BCO
Barrier: 275 ± 2 kJ/mol
Reaction energy: 201 ± 1 kJ/mol

Reactant: OCB(O)O
Product: CO.O=BO
Barrier: 314 ± 1 kJ/mol
Reaction energy: 115 ± 1 kJ/mol

Reactant: OCB(O)O
Product: O=CB(O)O.[H][H]
Barrier: 393 ± 2 kJ/mol
Reaction energy: 126 ± 1 kJ/mol

Reactant: CCCO.[SiH4]
Product: CCCO[SiH3].[H][H]
Barrier: 149 ± 1 kJ/mol
Reaction energy: -72 ± 1 kJ/mol

Reactant: CCCO.[SiH4]
Product: CCC.O[SiH3]
Barrier: 279 ± 2 kJ/mol
Reaction energy: -169 ± 1 kJ/mol

Reactant: CCCO.[SiH4]
Product: CC([SiH3])CO.[H][H]
Barrier: 334 ± 1 kJ/mol
Reaction energy: 31 ± 1 kJ/mol

Reactant: CCCO.[SiH4]
Product: CCC(O)[SiH3].[H][H]
Barrier: 335 ± 2 kJ/mol
Reaction energy: 41 ± 1 kJ/mol

Reactant: CCCO.[SiH4]
Product: OCCC[SiH3].[H][H]
Barrier: 352 ± 1 kJ/mol
Reaction energy: 27 ± 1 kJ/mol

Reactant: CN.CP(C)CO
Product: C.CNP(C)CO
Barrier: 269 ± 2 kJ/mol
Reaction energy: -34 ± 2 kJ/mol

Reactant: O=[O+][O-].OCS
Product: O=[S+]CO.[O-]O
Barrier: 52 ± 2 kJ/mol
Reaction energy: -207 ± 9 kJ/mol

Reactant: O=[O+][O-].OCS
Product: O=[O+]O.OC[S-]
Barrier: 76 ± 9 kJ/mol
Reaction energy: 3 ± 9 kJ/mol

Reactant: O=[O+][O-].OCS
Product: OC=[SH+].[O-]OO
Barrier: 86 ± 9 kJ/mol
Reaction energy: 44 ± 9 kJ/mol